Calculated relative energies of isomers, kcal/mol (electronic energies, gas phase; best shapes found; machine-learned potential)

| isomer | energy |
|---|---|
| C=NO[SiH2]ON(C)C | 0.0 |
| CN(C)O[SiH]1CNO1 | 13.8 ± 0.6 |
| CN(C)O[SiH2]/C=[NH+]/[O-] | 29.3 ± 0.6 |
| CN(C)O[SiH2]CN=O | 34.9 ± 0.6 |

| isomer | energy |
|---|---|
| O=[N+]([O-])[C@@H]1CO[C@H](OP(=O)(O)O)C1 | 0.0 |
| O=NO[C@@H]1CO[C@H](OP(=O)(O)O)C1 | 2.8 ± 0.9 |
| O=P(O)(O)OC1CC=[N+]([O-])OCO1 | 22.0 ± 0.9 |
| O=NC1COC(OP(=O)(O)OO)C1 | 63.4 ± 0.9 |

| isomer | energy |
|---|---|
| C=C1OCNC1F | 0.0 |
| FCC1=CNCO1 | 8.4 ± 0.5 |
| FCC1[CH-][NH+]=CO1 | 41.9 ± 0.5 |

| isomer | energy |
|---|---|
| CCS[C@@]1(C)S[C@]1(C)N | 0.0 |
| CCSC(C)(S)C(C)=N | 2.0 ± 0.6 |
| C=C(N)C(C)(S)SCC | 4.0 ± 0.6 |

| isomer | energy |
|---|---|
| CO[C@@H]1CO[C@@H](P(C)(C)=O)C1 | 0.0 |
| C=C(CC(O)P(C)(C)=O)OC | 1.0 ± 0.8 |
| C=P(C)(O)C1CC(OC)CO1 | 38.3 ± 0.8 |
| COC1COC(=P(C)(C)O)C1 | 41.2 ± 0.8 |

| isomer | energy |
|---|---|
| CC1CC=C(C(C)C)CC1 | 0.0 |
| C=C1CCC(C(C)C)CC1 | 2.5 ± 0.4 |
| C=CCCC(C=C)C(C)C | 26.5 ± 0.4 |
| C=CC(C(C)C)C1CCC1 | 29.8 ± 0.4 |

| isomer | energy |
|---|---|
| CCC1=C(C)C([O-])=C=[N+]=C1 | 0.0 |
| CCC1=C(C)C(=O)C2=NC21 | 11.9 ± 0.7 |
| CCC1=C(C)C(=O)C2N=C12 | 13.7 ± 0.7 |
| CCC1=C(C)[C@@]2(O)C3=N[C@]312 | 73.6 ± 0.7 |

| isomer | energy |
|---|---|
| C=C1CC(C)CN1N(C)C | 0.0 |
| CC(C)=C/C(C)=N/N(C)C | 2.5 ± 0.7 |
| C=C(C)C/C(C)=N/N(C)C | 3.6 ± 0.7 |
| C=C(C)/C=C(\C)NN(C)C | 10.7 ± 0.7 |

| isomer | energy |
|---|---|
| CNC(=S)CC=O | 0.0 |
| C/N=C/CC(O)=S | 8.5 ± 0.5 |
| CN1C(=S)CC1O | 9.6 ± 0.5 |
| C/N=C(\S)CC=O | 12.5 ± 0.5 |
| CN1C(S)=CC1O | 37.5 ± 0.5 |

| isomer | energy |
|---|---|
| C=C[SiH2]C1=NOCNS1 | 0.0 |
| C=C[SiH2]/C(=N/O)SN=C | 3.4 ± 0.6 |
| C=C[SiH2]C(N=O)SN=C | 25.0 ± 0.6 |
| C=C/[SiH]=C1\NOCNS1 | 28.6 ± 0.6 |